Lowest calculated barriers found (electronic energies, gas phase; relative to separate molecules; products apart, ions in contact; closed-shell steps only)

CC1C=NP(C)CC1

| product | barrier (kcal/mol) | reaction energy (kcal/mol) | kind |
|---|---|---|---|
| C=PCCC(C)C=N | 59.5 ± 0.6 | 31.7 ± 0.6 |  |
| C=CC(C)C/N=P/C | 80.2 ± 0.6 | 28.8 ± 0.6 |  |
| CC/C(C)=C\N=P\C | 93.8 ± 0.6 | 20.3 ± 0.6 |  |
| CC/C(C)=C\N=P/C | 99.1 ± 0.6 | 20.3 ± 0.6 |  |

---

CCCN=N.OC(Br)CCS

| product | barrier (kcal/mol) | reaction energy (kcal/mol) | kind |
|---|---|---|---|
| CCCN=[NH2+].O=CCCS.[Br-] | 12.5 ± 0.8 | 0.1 ± 0.8 | loss of bromide |

---

CCCOC(C)NCC

| product | barrier (kcal/mol) | reaction energy (kcal/mol) | kind |
|---|---|---|---|
| C/C=N/CC.CCCO | 53.7 ± 0.7 | 13.8 ± 0.6 |  |
| C=C.CCCOC(C)N | 72.2 ± 0.6 | 19.8 ± 0.6 | loss of ethylene |
| C.C=NC(C)OCCC | 87.5 ± 2.1 | 18.2 ± 0.6 | loss of methane |
| CCCOCCNCC | 122.5 ± 0.6 | 7.5 ± 0.6 |  |